Easiest computed reactions found for COC(=O)C1=CCC1, by partner (gas phase, no zero-point energy; reactants and products apart)

| partner | products | barrier (kJ/mol) | reaction energy (kJ/mol) |
|---|---|---|---|
| hydrogen bromide | COC(O)(Br)C1=CCC1 | 62 ± 3 | 25 ± 3 |
| hydrogen chloride | CO/C(O)=C1\CCC1Cl | 67 ± 3 | 20 ± 3 |
| hydroxyborane | COC(OBO)=C1CCC1 | 69 ± 3 | -147 ± 3 |
| boron trifluoride | COB(F)F.O=C(F)C1=CCC1 | 117 ± 4 | 85 ± 4 |
| hydrogen fluoride | COC(O)(F)C1=CCC1 | 135 ± 3 | 24 ± 3 |
| hydrogen peroxide | COC(O)(OO)C1=CCC1 | 151 ± 2 | 9 ± 2 |
| hydroxylamine | COC(O)(NO)C1=CCC1 | 161 ± 3 | 17 ± 3 |
| ammonia | COC(=O)[C@@H]1CC[C@H]1N | 169 ± 3 | -82 ± 3 |
| phosphine | COC(=O)[C@@H]1CC[C@H]1P | 172 ± 3 | -117 ± 3 |
| ethanol | CCO[C@@H]1CC[C@H]1C(=O)OC | 182 ± 2 | -93 ± 2 |